Computed reactions and their energies (gas phase, electronic energies; relative to separate molecules; products apart, ions in contact; closed-shell steps only)

reaction, reaction energy (kcal/mol)
COC(=O)C(=S)OCO -> C=O.COC(=O)C(=O)S | 12.4 ± 0.6
COC(=O)C(=S)OCO -> COC(=O)C(=O)SCO | -8.9 ± 0.6
COC(=O)C(=S)OCO -> COC1(O)OCOC1=S | 6.4 ± 0.7
COC(=O)C(=S)OCO -> CO.O=C1OCOC1=S | 14.4 ± 0.6
COC(=O)C(=S)OCO -> COC(=O)C1(S)OCO1 | 20.8 ± 0.7
C=C=C(CNCC)ON -> C=CC(=C)ON.CC=N | -5.8 ± 0.6
C=C=C(CNCC)ON -> C=CC1(ON)CN1CC | -4.7 ± 0.6
C=C=C(CNCC)ON -> CC#CCNCC.N=O | 22.3 ± 2.1
C=C=C(CNCC)ON -> CCNCC1=C(C)NO1 | -10.6 ± 0.6
C=C=C(CNCC)ON -> C.C=C=C(CN=C)ON | 17.9 ± 0.6
C=CC(=O)[C@@H]1CO[C@@H]1C -> C=COC/C=C(\O)C=C | 4.8 ± 0.4
CSN(OC(=N)N)C(C)=O -> C/C(O)=N/OC(=N)N.C=S | 18.0 ± 0.7
CSN(OC(=N)N)C(C)=O -> CSN(O)C(C)=O.N=C=N | 23.8 ± 0.7
CSN(OC(=N)N)C(C)=O -> CSN1OC(=N)NC1(C)O | 3.8 ± 0.7
CSN(OC(=N)N)C(C)=O -> C=S.CC(=O)NOC(=N)N | 17.9 ± 0.7
CSN(OC(=N)N)C(C)=O -> CSN(OC#N)C(C)=O.N | 33.7 ± 0.7
CSN(OC(=N)N)C(C)=O -> C=C(O)N(OC(=N)N)SC | 24.8 ± 0.7
CSN(OC(=N)N)C(C)=O -> CSN(C)C(=O)OC(=N)N | -36.7 ± 0.7
CCOC(N=S)=C(C)C -> C=C(C)/C(=N\S)OCC | -17.7 ± 2.1
CCOC(N=S)=C(C)C -> CC(C)=C=NS.CC=O | 6.9 ± 2.1
CCOC(N=S)=C(C)C -> C/C=[O+]/C(N[S-])=C(C)C | 30.2 ± 2.1
CCOC(N=S)=C(C)C -> C/C=[O+]/C(=N/[S-])C(C)C | 23.3 ± 2.1
C=CC(N)C=S.N=C1OCO1 -> NC(C=S)CCN=C1OCO1 | -18.1 ± 0.8
C=CC(N)C=S.N=C1OCO1 -> N=C1OCOC[C@@H]1[C@H](N)C=S | -35.3 ± 0.8
NCC([O-])C(=O)CC1CC1 -> NCC(O)/C([O-])=C/C1CC1 | -8.2 ± 0.7
NCC([O-])C(=O)CC1CC1 -> [CH2-][C@@H]1CO[C@@H](CN)C(=O)C1 | 22.8 ± 0.7
NCC([O-])C(=O)CC1CC1 -> [CH2-]C[C@@H]1CC(=O)[C@@H](CN)O1 | 27.3 ± 0.8
NCC([O-])C(=O)CC1CC1 -> [CH2-][C@@H]1CO[C@H](CN)C(=O)C1 | 24.8 ± 0.7
NCC([O-])C(=O)CC1CC1 -> N[CH-]C(O)C(=O)CC1CC1 | 27.9 ± 0.7
NCC([O-])C(=O)CC1CC1 -> NC/C(O)=C(\[O-])CC1CC1 | 6.5 ± 0.7
NCC([O-])C(=O)CC1CC1 -> [CH2-]/C=C/CC(=O)C(O)CN | 6.3 ± 0.7
NCC([O-])C(=O)CC1CC1 -> NC[C@@H]1OCC[C@H]2C[C@]21[O-] | 7.3 ± 0.7
NCC([O-])C(=O)CC1CC1 -> C#C[O-].C1CC1.NCC=O | 29.2 ± 0.7
FC1CNCCSN1 -> C1=NSCCNC1.F | 14.4 ± 0.6
FC1CNCCSN1 -> NC(F)CNCC=S | 5.6 ± 0.6
FC1CNCCSN1 -> C=CSNC(F)CN | 9.4 ± 0.6
FC1CNCCSN1 -> FCC1NCCSN1 | 4.3 ± 0.6
FC1CNCCSN1 -> N=C(F)CNCCS | -1.9 ± 0.6
FC1CNCCSN1 -> C=S.FC1CNCN1 | 22.4 ± 0.6
FC1CNCCSN1 -> CNCCS/N=C/F | 15.5 ± 0.6
N=CCC1(Cl)SS1 -> N=CCC(Cl)=S=S | 4.5 ± 0.5
N=CCC1(Cl)SS1 -> N=CCC(=S)SCl | -1.4 ± 0.5
N=CCC1(Cl)SS1 -> S=C(Cl)C/C=[NH+]\[S-] | 12.0 ± 0.5
N=CCC1(Cl)SS1 -> Cl.N=CC=C1SS1 | 16.0 ± 0.5
N=CCC1(Cl)SS1 -> N/C=C/C1(Cl)SS1 | -0.3 ± 0.5
N=CCC1(Cl)SS1 -> N=CCSC(=S)Cl | -4.1 ± 0.5
CC(=O)C=C=O.OC1=CC(Cl)O1 -> CC1=CC(=O)[C@@]2(O)O[C@H](Cl)[C@H]2O1 | -38.1 ± 0.9
C=CCC(N)(CC)CCC -> C=CC.CCCC(=N)CC | 14.3 ± 0.7
C=CCC(N)(CC)CCC -> CCCC1(CC)CCCN1 | -11.1 ± 0.7
C=CCC(N)(CC)CCC -> C=CCC(=N)CCC.CC | 14.0 ± 0.7
C=CCC(N)(CC)CCC -> C=CC/C(N)=C/CC.CC | 16.2 ± 0.7
C=CCC(N)(CC)CCC -> C=C/C=C(/N)CCC.CC | 12.5 ± 0.7
O=C(C[O-])CC(F)F -> [O-]/C(=C\C(F)F)CO | -17.5 ± 0.6
O=C(C[O-])CC(F)F -> [O-]/C(=C/O)CC(F)F | 1.5 ± 0.6
O=C(C[O-])CC(F)F -> O=C1CO1.[CH2-]C(F)F | 47.8 ± 0.6
O=C(C[O-])CC(F)F -> [O-]/C=C(/O)CC(F)F | 1.2 ± 0.6
O=C(C[O-])CC(F)F -> O=[C-]COCC(F)F | 39.9 ± 0.6